Calculated barriers (gas phase, no zero-point energy; closed-shell steps only)

Start: CC(C)OC(=O)COc1ccccc1
1. C=CC.O=C(O)COc1ccccc1; barrier 220 ± 2 kJ/mol
2. CC(C)OC(=O)CC1C=CC=CC1=O; barrier 265 ± 9 kJ/mol
3. CC(C)O/C(O)=C\Oc1ccccc1; barrier 307 ± 2 kJ/mol

---

Start: C=C(C)CC(=O)OC(C)CCC(C)=O
1. C/C=C\CC(C)=O.C=C(C)CC(=O)O; barrier 235 ± 2 kJ/mol

---

Start: CC(C)OC(=O)CCc1ccccc1
1. C=CC.O=C(O)CCc1ccccc1; barrier 217 ± 2 kJ/mol